Retro-[2+2] cycloaddition, calculated barrier and reaction energy (electronic energies, gas phase; products apart; closed-shell steps only)

(barrier, reaction energy; kcal/mol)
NC(=O)O[C@H]1S[C@H]2SC=NN21 | NC(=O)OC=S.c1nncs1 | 17 ± 1 | -6 ± 1
NCO[C@H]1C[C@H](O[SiH3])O1 | C=COCN.O=CO[SiH3] | 41 ± 1 | 0 ± 1
O=CC1C[SiH2]C1=O | C=CC=O.O=C=[SiH2] | 42 ± 1 | +32 ± 1
C[C@H]1CO[C@@]1(C)ON | C/C=C(/C)ON.C=O | 51 ± 1 | +20 ± 1
O=C(OC#CF)C1=NCC1 | C=C.N#CC(=O)OC#CF | 54 ± 2 | +10 ± 1
CN=C1COC1 | C=C=NC.C=O | 54 ± 2 | +14 ± 1
C=CCO[C@H]1CN(C)[C@H]1O | C=CCO/C=C\O.C=NC | 63 ± 2 | +19 ± 1
C[C@H]1O[C@@H]2CC[C@]12C | CC1=CCC1.CC=O | 63 ± 1 | +9 ± 1
CC1C=CO1 | C#C.CC=O | 67 ± 1 | +16 ± 1
C=C1OC(=N)C1(F)F | C=C=C(F)F.N=C=O | 70 ± 1 | +11 ± 1